Computed reactant, transition state and product (gas phase, electronic energies; ±0.6 kcal/mol)

CC(=N)OC1(C)NCN1 → CC(=N)O.CC1=NCN1

Reactant (Å):
C 2.046 -1.720 0.905
C 0.675 -1.219 0.550
N -0.431 -1.782 0.837
O 0.789 -0.078 -0.144
C -0.313 0.761 -0.670
C 0.090 1.031 -2.092
N -0.521 1.913 0.196
C -1.710 1.217 0.736
N -1.677 0.329 -0.442
H 2.603 -1.925 -0.007
H 1.985 -2.625 1.503
H 2.588 -0.954 1.457
H -0.249 -2.635 1.352
H 0.064 0.104 -2.662
H -0.611 1.741 -2.520
H 1.098 1.441 -2.126
H 0.235 2.064 0.850
H -1.534 0.693 1.680
H -2.599 1.841 0.802
H -1.744 -0.652 -0.205

Transition state (Å), 19 kcal/mol above it:
C 2.385 -1.532 1.265
C 1.103 -0.783 0.939
N -0.065 -1.207 1.362
O 1.247 0.262 0.221
C -0.908 0.919 -1.082
C -0.030 0.857 -2.258
N -0.934 1.780 -0.028
C -1.984 0.902 0.562
N -1.975 0.228 -0.745
H 2.808 -1.926 0.341
H 2.231 -2.353 1.963
H 3.111 -0.835 1.680
H 0.065 -2.047 1.915
H 0.061 -0.170 -2.597
H -0.457 1.469 -3.054
H 0.951 1.225 -1.976
H -0.024 1.772 0.445
H -1.553 0.228 1.311
H -2.913 1.405 0.811
H -2.336 -0.647 -1.076

Product (Å), at -7 kcal/mol:
C 2.636 -1.195 1.557
C 1.389 -0.576 1.006
N 0.288 -1.166 0.743
O 1.549 0.733 0.806
C -1.197 0.777 -1.171
C -0.488 0.389 -2.407
N -0.867 1.612 -0.235
C -2.053 1.122 0.502
N -2.426 0.319 -0.697
H 3.461 -1.030 0.866
H 2.508 -2.261 1.722
H 2.898 -0.713 2.497
H 0.376 -2.150 0.969
H -0.226 -0.668 -2.354
H -1.122 0.546 -3.278
H 0.420 0.977 -2.503
H 0.718 1.123 0.443
H -1.770 0.502 1.350
H -2.776 1.888 0.765
H -2.531 -0.682 -0.583

Bond lengths, start to saddle to product (Å; atoms in order): O4–C5 1.48, 2.60, 3.38; N7–H17 1.01, 1.02, 1.79; O4–H17 2.43, 1.99, 0.99